[1,4] hydrogen shift, calculated (electronic energies, gas phase; closed-shell steps only; machine-learned potential)

(barrier; kJ/mol)
- CO/C=N/P(N)N(O)/C=C/Cl → CO/C=N/P(N)/[N+]([O-])=C/CCl: 135 ± 3
- C=C(N=N)/C(O)=C/C → C=C([NH+]=N)/C([O-])=C/C: 151 ± 9
- C/C(CN)=[NH+]/[B-](F)(F)F → C=C(C[NH3+])N[B-](F)(F)F: 163 ± 3
- COC[SH+]CC#N → COCSCC#[NH+]: 165 ± 2
- O=C1C=CN1S → O=C1CC=[N+]1[S-]: 210 ± 2
- CN/C([BH2-]S)=[O+]/CCF → C/N=C(\[BH2-][SH2+])OCCF: 230 ± 3
- F/C=N/C1NN([SiH3])N=C1F → F/C=N/[C@@H]1N[N+](=[SiH2])[N-][C@H]1F: 235 ± 3
- NSC#CN=C(N)N → N=[S+]/[C-]=C\N=C(N)N: 257 ± 3
- C=C(O)C(=C)PC → C=[PH]=C(C)C(=C)O: 268 ± 2
- CP1N/C1=N/OC(=O)O → CP1=NC=1NOC(=O)O: 283 ± 3
- C=C=C1OC(Cl)O1 → C=C[C-]1OC(Cl)=[O+]1: 284 ± 2
- CCC1=COB(C)C1 → C/C=C1/C=[O+][BH-](C)C1: 374 ± 2